[R]CC(OC)C(=O)O ([1,3] hydrogen shift): computed barriers for 5 substituents R (gas phase, no zero-point energy; closed-shell steps only; lowest routes found)

R = trifluoromethyl: COC(CC(F)(F)F)C(=O)O → COC(CC(F)(F)F)=C(O)O

barrier, reaction energy (kJ/mol)
fluoromethyl: 334 ± 3, 108 ± 3
dimethylphosphino: 328 ± 3, 98 ± 3
H: 327 ± 1, 101 ± 1
trifluoromethyl: 315 ± 3, 92 ± 3
ethyl: 326 ± 2, 106 ± 2